Easiest reactions found, calculated (gas phase, electronic energies; products apart; from a machine-learned potential, ±2 kJ/mol)

reaction, barrier, reaction energy (kJ/mol)
CC[C@](O)(F)/C=N/[C@H](C)O >> CCC(=O)/C=N/C(C)O.F  196  44
CC[C@](O)(F)/C=N/[C@H](C)O >> C=C.CC(O)N/C=C(\O)F  285  156
CC[C@](O)(F)/C=N/[C@H](C)O >> CC=O.CCC(O)(F)C=N  341  63
CC[C@](O)(F)/C=N/[C@H](C)O >> CC.CC(O)/N=C/C(=O)F  389  50
CO[C@]1([C@@H](C)P)CN1 >> [CH2-]/[NH+]=C(/OC)C(C)P  191  113
CO[C@]1([C@@H](C)P)CN1 >> CC(P)C1=NC1.CO  269  96
CO[C@]1([C@@H](C)P)CN1 >> C/C(P)=C1/CN1.CO  297  112
CO[C@]1([C@@H](C)P)CN1 >> C=N[C@H](OC)[C@@H](C)P  316  -37
CO[C@]1([C@@H](C)P)CN1 >> CC(P)C1=CN1.CO  352  236